Isomers by computed energy, kcal/mol (electronic energies, gas phase; best shapes found; machine-learned potential, ±0.6 kcal/mol)

BCc1ccc(C#N)cc1  0.0
B/C=C1/C=CC(C#N)=CC1  25.4
BC1(C#N)C=CC(=C)C=C1  29.3

CC(C#N)C1(C)CC1  0.0
C=C/C(C)=N\C=C\C  13.7
CC=C=NC1(C)CC1  30.4